Isomers, calculated energies in eV (gas phase, no zero-point energy; best shapes found; ±0.02 eV)

O=C1ON=C[C@@H]2C[C@H]12 < O=C1C=CC=CNO1 < O=C=CC/C=C\N=O
0.00, 0.04, 1.49

---

CCC(=O)C(C)CBr < C/C=C(\O)C(C)CBr < CC[C@@]1(O)C[C@H]1CBr
0.00, 0.42, 0.92

---

Cl[C@@H]1CC[C@@H](Cl)C1 < C=CC(CCl)CCl < C=CCC(Cl)CCl < C[C@@H]1C[C@]1(Cl)CCl
0.00, 0.79, 0.81, 1.04

---

CCC(NC)/C(N)=N\O < CC[C@@H](NC)[C@@H](N)N=O < CC/C(=[NH+]/C)C(N)N[O-]
0.00, 0.95, 1.84

---

CC#C[C@@]1(CC)S[C@H]1CS ≈ CC#C/C(CC)=C(\S)CS < CC#C/C(=C/C)C(S)CS < C=C=C[C@@]1(CC)SC[C@@H]1S < C=C=C=C(CC)C(S)CS
0.00, 0.00, 0.10, 0.20, 0.57

---

COC1CSCS1 < COCC1SCS1 < CO/C=C/SCS < CO/C=C\SCS
0.00, 0.76, 0.80, 0.85